[R]CF with formic acid: computed barriers for 6 substituents R (gas phase, no zero-point energy; relative to separate molecules; closed-shell steps only; lowest routes found; from a machine-learned potential, ±0.5 kcal/mol)

R = trifluoromethoxy: FCOC(F)(F)F.O=CO → OC(F)OCOC(F)(F)F

barrier, kcal/mol
O=CO.OCF → OCOC(O)F: 54.9
O=CCF.O=CO → O=CCOC(O)F: 68.5
CCCF.O=CO → CCCOC(O)F: 69.4
CCF.O=CO → CCOC(O)F: 69.6
FCOC(F)(F)F.O=CO → OC(F)OCOC(F)(F)F: 70.0
CF.O=CO → COC(O)F: 72.4